[1,2] shift of a group, calculated reaction energy (electronic energies, gas phase; closed-shell steps only; ±2 kJ/mol)

(reaction energy; kJ/mol)
CP(O)CO → C=P(C)(O)O: -48
O=[N+]([O-])CC#CF → O=NOCC#CF: 4
CC#CC#N → [C-]#[N+]C#CC: 121
CPC1CCC1=O → C[PH]1=CCCC1=O: 87
CC(=O)OC#CCCl → C=C(Cl)[C]OC(C)=O: 92
N#CC#CCC1CCC1 → [C-]#[N+]C#CCC1CCC1: 121